Isomers, calculated energies in kcal/mol (gas phase, no zero-point energy; best shapes found; from a machine-learned potential)

CSCO  0.0
CCSO  6.8 ± 0.3
CC[SH]=O  18.6 ± 0.3

BPC1(/N=C/OC)CSN1C  0.0
BP/C(CSN=C)=N\COC  2.0 ± 0.8
BP/C(CSN=C)=N/COC  4.7 ± 0.8
[BH2-]=PC1(/N=C/OC)CS[NH+]1C  7.0 ± 0.8
[BH2-]=PC1(/[NH+]=C/OC)CSN1C  15.4 ± 0.8

C/C=C(/C(C)=O)C(=O)S  0.0
C/C=C(\C=S=O)C(C)=O  18.6 ± 0.6
C/C=C(/C(C)=O)C1OS1  37.7 ± 0.6
C=C(O)/C(=C/C)C1OS1  49.6 ± 0.6
C/C=C(C=O)/C(C)=[O+]\[S-]  55.2 ± 0.7
C/C=C(\C=[O+]/[S-])C(C)=O  55.4 ± 0.7

C=C1CC(O)CC12CC(=O)C2  0.0
C=C(C)/C(=C\C=O)CC(C)=O  0.5 ± 0.5
C=C(C)C1(/C=C\O)CC(=O)C1  13.1 ± 0.5

O=CC(O)C[SiH2]O  0.0
O=C[C@H](O)[C@H](O)[SiH3]  45.6 ± 0.5
O/C=C(/O)C(O)[SiH3]  55.0 ± 0.5
O[C@H]1[C@@H](O)O[C@@H]1[SiH3]  57.3 ± 0.5

COCO/C(C)=N\[N+]#N  0.0
COCN1N=[N+]=C(C)O1  22.2 ± 0.6
C=C(N=[N+]=[N-])OC[OH+]C  36.5 ± 0.6